Calculated relative energies of isomers, kJ/mol (gas phase, no zero-point energy; best shapes found; ±2 kJ/mol)

| isomer | energy |
|---|---|
| O=C(O)c1cccs1 | 0 |
| O=C1OC12CC=CS2 | 201 |
| O=C(O)C=C=CC=S | 204 |
| C=C=CC(=S)C(=O)O | 221 |
| O=C1[C@@H]2C=CS[C@]12O | 290 |